[R]CC=C=O with hydrogen fluoride: calculated barriers for 5 substituents R (gas phase, no zero-point energy; reactants and products apart; closed-shell steps only; lowest routes found; from a machine-learned potential, ±2 kJ/mol)

R = methoxy: COCC=C=O.F → COCCF.[C-]#[O+]

barrier, reaction energy (kJ/mol)
- methoxy  215  -42
- ethynyl  225  -55
- hydroxy  219  -49
- trifluoromethyl  239  -46
- silyl  236  -53